Isomers by computed energy, kJ/mol (gas phase, no zero-point energy; best shapes found; from a machine-learned potential, ±3 kJ/mol)

C[C@H]1C(=S)C[C@H]1F  0
C/C=C(S)\C=C\F  0
CCC(F)C=C=S  3
C[C@H]1C(S)=C[C@H]1F  20

---

C[C@]1(Cl)S[C@H](P)NC1=O  0
C[C@]1(Cl)S[C@H](P)N=C1O  36
CC(Cl)(SC=P)C(N)=O  36
CC(S)(Cl)C(=O)NC=P  47
C[C@H](Cl)S[C@H](P)N=C=O  49